[R]C#C with pyridine ([4+2] cycloaddition): calculated barriers against R (gas phase, electronic energies; relative to separate molecules; lowest routes found; machine-learned potential, ±3 kJ/mol)

R = 4-pyridyl: C#Cc1ccncc1.c1ccncc1 → C1=C[C@H]2C=N[C@@H]1C=C2c1ccncc1

| R | barrier (kJ/mol) | reaction energy (kJ/mol) |
|---|---|---|
| 4-pyridyl | 136 | -60 |
| chloro | 138 | -86 |
| allyl | 143 | -58 |
| cyclopropyl | 142 | -55 |
| dihydroxyboryl | 135 | -44 |